Loss of bromide, calculated reaction energy and barrier (gas phase, electronic energies; relative to separate molecules; products in contact; ±3 kJ/mol)

reaction energy, barrier in kJ/mol
- CN1S[C@@H]2C[C@@H]21.OC1(Br)CC=N1 → C[NH+]1SC2CC21.O=C1CC=N1.[Br-]: -67, -15
- CC([O-])(O)CBr → CC(=O)CO.[Br-]: -145, 51
- CNCN(OBr)/C(C)=N/OC → CN/C=[N+](O)/C(C)=N/OC.[Br-]: -113, 78
- CC([O-])(O)CBr → CCC(=O)O.[Br-]: -204, 102
- CC([O-])(O)CBr → CC1(O)CO1.[Br-]: -76, 151
- BrC1CC=CC1.CC1CC=N1 → C1=CCC=C1.CC1CC=[NH+]1.[Br-]: +4, 161